Lowest calculated barriers found (gas phase, no zero-point energy; reactants and products apart; closed-shell steps only; from a machine-learned potential)

product, barrier, reaction energy (kcal/mol)

Start: CSC([SiH3])(Cl)C=S
CSC(C=S)[SiH2]Cl	34.4 ± 0.5	-38.5 ± 0.5
C=S.[SiH3]/C(Cl)=C/S	38.4 ± 0.5	22.0 ± 0.5
CSC([SiH3])=C=S.Cl	46.5 ± 0.5	9.8 ± 0.5
CS[C@@]1(Cl)[SiH2][C@@H]1S	47.9 ± 0.5	10.0 ± 0.5
CSC1(Cl)CS[SiH2]1	54.2 ± 0.6	-27.4 ± 0.5
CS[SiH2]C(Cl)C=S	64.7 ± 2.1	-23.8 ± 0.5

Start: O=CC1(F)NO1.SC1=CSC1
O[C@@H]([C@H]1SCC1=S)[C@@]1(F)NO1	15.5 ± 0.8	-27.4 ± 0.8
O[C@@H]([C@H]1SC=C1S)[C@@]1(F)NO1	23.2 ± 0.8	-23.8 ± 0.8
F[C@@]1(CO[C@@H]2SCC2=S)NO1	28.1 ± 0.8	-15.0 ± 0.8

Start: C=C(C)C#CC(F)NC
C=C(C)C#C/C=N\C.F	37.5 ± 0.6	9.6 ± 0.6
C=C(C)C#C/C=N/C.F	42.6 ± 0.6	9.3 ± 0.6
C=C(C)C=C=CF.C=N	54.2 ± 0.7	24.5 ± 0.6
CNC(F)=C=C=C(C)C	73.2 ± 0.6	6.3 ± 0.6
CC1=C=CC(F)NCC1	122.3 ± 0.6	-6.1 ± 0.6

Start: CC(=O)[C@@H]1[CH+][C@H](CN)CC1
CC(=[OH+])[C@H]1C=CC[C@H]1CN	6.3 ± 0.7	-24.9 ± 0.7
CC1=[O+][C@H]2C[C@@H](CN)[C@@H]1C2	9.8 ± 0.7	-35.6 ± 0.7

Start: CCCCSF
CCCC=S.F	53.6 ± 0.4	-0.9 ± 0.4
C1CCSC1.F	74.7 ± 0.5	-17.1 ± 0.4
C=CCC.FS	77.0 ± 0.5	28.4 ± 0.4

Start: C[C@@H]1C(=N)C(=C=O)N(O)[C@H]1F
C[C@H](C(=N)C=C=O)[C@H](F)N=O	67.9 ± 0.8	15.3 ± 0.8
CC(CF)C(=N)C(=C=O)N=O	108.0 ± 0.8	11.6 ± 0.8

Start: C=C=C(CC)OCl
C#CC(=O)CC.Cl	22.4 ± 2.1	-36.1 ± 0.5
C=C(Cl)C(=O)CC	23.4 ± 2.2	-69.3 ± 0.5

Start: CO/C(C)=C(/CS)SC
C=C(OC)C(=C)SC.S	48.1 ± 0.7	16.2 ± 0.6
CO[C@@H](C)[C@]1(SC)CS1	51.4 ± 0.6	-0.9 ± 0.6
CSC(C)(CS)C(C)=O	74.5 ± 2.1	-23.9 ± 0.6

Start: C=NC(C)(/N=N/C)NC
C#N.CN/N=C(\C)NC	35.0 ± 0.6	-3.9 ± 0.7
C=N.C=N/N=C(/C)NC	71.6 ± 0.6	2.6 ± 0.7

Start: C/C=C(/N)C1=CCC(C)S1
C=C/C(N)=C1\CCC(C)S1	36.8 ± 0.7	-3.0 ± 0.7
C/[C-]=C(/[NH3+])C1=CCC(C)S1	70.1 ± 0.7	65.1 ± 0.7

Start: CC(C)(Br)PC=N
Br.C=C(C)PC=N	43.7 ± 0.5	20.5 ± 0.5
CC(C)=[PH](Br)C=N	44.4 ± 0.5	13.5 ± 0.5
Br.CC(C)=PC=N	45.0 ± 0.5	17.6 ± 0.6
C=C(C)Br.NC=P	57.8 ± 0.5	21.2 ± 0.5
CC(CBr)PC=N	65.1 ± 0.5	1.1 ± 0.5

Start: C1CC12OP2.F[C@@]12BS[C@@H]1O2
OC1(POC2(F)BS[C]2)CC1	40.8 ± 0.8	-2.4 ± 0.8